Calculated reactions (gas phase, no zero-point energy; closed-shell steps only; from a machine-learned potential)

reactant: OC(C[SiH3])CCl
product: C=CCCl.O[SiH3]
barrier: 39.6 ± 0.4 kcal/mol

reactant: OC(C[SiH3])CCl
product: Cl.O=CCC[SiH3]
barrier: 58.9 ± 0.4 kcal/mol

reactant: OC(C[SiH3])CCl
product: C=C(O)C[SiH3].Cl
barrier: 65.5 ± 0.4 kcal/mol

reactant: OC(C[SiH3])CCl
product: O.[SiH3]/C=C/CCl
barrier: 67.5 ± 0.4 kcal/mol

reactant: OC(C[SiH3])CCl
product: O.[SiH3]C/C=C/Cl
barrier: 72.5 ± 0.4 kcal/mol

reactant: OC(C[SiH3])CCl
product: C[SiH3].O=CCCl
barrier: 87.9 ± 0.4 kcal/mol

reactant: OC(C[SiH3])CCl
product: CCl.O=CC[SiH3]
barrier: 92.3 ± 0.4 kcal/mol

reactant: C#CCCC(O)CC#C
product: C#CCCC=O.C=C=C
barrier: 47.1 ± 0.4 kcal/mol

reactant: C#CCCC(O)CC#C
product: C#CCC1CCC(=C)O1
barrier: 60.4 ± 0.4 kcal/mol

reactant: C#CCCC(O)CC#C
product: C#CCCC1CC(=C)O1
barrier: 79.7 ± 0.4 kcal/mol

reactant: C#CCCC(O)CC#C
product: C#CCC1CCC=CO1
barrier: 81.8 ± 0.4 kcal/mol

reactant: CS(=O)(=O)CC(O)Oc1ccccc1
product: CS(=O)(=O)CC=O.O=C1C=CC=CC1
barrier: 50.1 ± 1.0 kcal/mol

reactant: CC(=O)CC(O)B(O)O
product: C[C@@]1(O)C[C@@H](O)B(O)O1
barrier: 38.1 ± 0.7 kcal/mol

reactant: CC(=O)CC(O)B(O)O
product: C=C(C)O.O=CB(O)O
barrier: 45.3 ± 0.6 kcal/mol

reactant: CC(=O)CC(O)B(O)O
product: C[C@@]1(O)C[C@H](O)B(O)O1
barrier: 51.1 ± 0.6 kcal/mol

reactant: CC(=O)CC(O)B(O)O
product: C[C@@]1(O)C[C@@H](B(O)O)O1
barrier: 53.5 ± 0.6 kcal/mol

reactant: CC(=O)CC(O)B(O)O
product: C[C@@]1(OB(O)O)C[C@H]1O
barrier: 58.9 ± 0.7 kcal/mol

reactant: CC(=O)CC(O)B(O)O
product: C/C(O)=C\C(O)B(O)O
barrier: 70.0 ± 0.7 kcal/mol

reactant: CC(=O)CC(O)B(O)O
product: C=C(O)CC(O)B(O)O
barrier: 74.6 ± 0.7 kcal/mol

reactant: CC(=O)CC(O)B(O)O
product: CC(=O)CCO.O=BO
barrier: 78.2 ± 0.6 kcal/mol

reactant: CC(=O)CC(O)B(O)O
product: C/C(O)=C/C(O)B(O)O
barrier: 80.2 ± 0.6 kcal/mol

reactant: CC(=O)CC(O)B(O)O
product: C.O=C1CC(B(O)O)O1
barrier: 93.3 ± 0.7 kcal/mol

reactant: CC(=O)CC(O)B(O)O
product: CC(C)=O.O=CB(O)O
barrier: 101.4 ± 0.7 kcal/mol

reactant: OC(F)Cc1ccco1
product: F.O=CCc1ccco1
barrier: 47.0 ± 0.6 kcal/mol

reactant: OC(F)Cc1ccco1
product: C=C1CC=CO1.O=CF
barrier: 48.4 ± 0.6 kcal/mol

reactant: OC(F)Cc1ccco1
product: F.O/C=C/c1ccco1
barrier: 58.6 ± 0.6 kcal/mol

reactant: OC(F)Cc1ccco1
product: C=C1C=CCO1.O=CF
barrier: 67.0 ± 0.6 kcal/mol

reactant: OC(F)Cc1ccco1
product: F/C=C/c1ccco1.O
barrier: 76.5 ± 0.6 kcal/mol

reactant: OC(F)Cc1ccco1
product: F/C=C\c1ccco1.O
barrier: 77.2 ± 0.7 kcal/mol

reactant: OC(F)Cc1ccco1
product: O/C=C\C=C=CC(O)F
barrier: 86.9 ± 0.6 kcal/mol

reactant: OC(F)Cc1ccco1
product: Cc1ccco1.O=CF
barrier: 88.5 ± 0.6 kcal/mol

reactant: OC(F)Cc1ccco1
product: OC(F)/C=C1/C=CCO1
barrier: 90.9 ± 0.7 kcal/mol

reactant: COCC[C@@H](O)[C@@H]1CO1
product: COCCC(O)CC=O
barrier: 62.4 ± 2.0 kcal/mol

reactant: COCC[C@@H](O)[C@@H]1CO1
product: C=C[C@@H](O)[C@@H]1CO1.CO
barrier: 72.7 ± 0.4 kcal/mol

reactant: COCC[C@@H](O)[C@@H]1CO1
product: COCC/C=C1/CO1.O
barrier: 82.5 ± 0.4 kcal/mol

reactant: COCC[C@@H](O)[C@@H]1CO1
product: C1CO1.COCCC=O
barrier: 91.8 ± 0.4 kcal/mol

reactant: COCC[C@@H](O)[C@@H]1CO1
product: CCOC.O=CC1CO1
barrier: 99.6 ± 0.4 kcal/mol

reactant: OC(C[SiH3])c1cccs1
product: O[C@@H]1C[SiH2][C@]12C=CCS2
barrier: 56.2 ± 0.6 kcal/mol

reactant: OC(C[SiH3])c1cccs1
product: O.[SiH3]/C=C/c1cccs1
barrier: 63.8 ± 0.6 kcal/mol

reactant: OC(C[SiH3])c1cccs1
product: C=[SiH2].O/C=C1/CC=CS1
barrier: 75.3 ± 0.6 kcal/mol

reactant: OC(C[SiH3])c1cccs1
product: O=CC[SiH3].c1ccsc1
barrier: 81.1 ± 0.6 kcal/mol

reactant: OC(C[SiH3])c1cccs1
product: O[C@@H]1[C@@H]([SiH3])[C@]12C=CCS2
barrier: 85.3 ± 0.7 kcal/mol

reactant: OC(C[SiH3])c1cccs1
product: C[SiH3].O=Cc1cccs1
barrier: 85.6 ± 0.6 kcal/mol

reactant: C=CCCC(O)[Si](C)(C)C
product: C=C(O)[Si](C)(C)C.C=CC
barrier: 51.4 ± 0.7 kcal/mol

reactant: C=CCCC(O)[Si](C)(C)C
product: C[C@@H]1CC[C@@H]([Si](C)(C)C)O1
barrier: 52.7 ± 0.7 kcal/mol

reactant: C=CCCC(O)[Si](C)(C)C
product: C=CC/C=C/[Si](C)(C)C.O
barrier: 65.3 ± 0.7 kcal/mol

reactant: C=CCCC(O)[Si](C)(C)C
product: C[Si](C)(C)C1CCCCO1
barrier: 67.7 ± 0.8 kcal/mol

reactant: C=CCCC(O)[Si](C)(C)C
product: C.C=CCCC1O[Si]1(C)C
barrier: 67.9 ± 0.7 kcal/mol

reactant: C=CCCC(O)[Si](C)(C)C
product: C[Si](C)(C)C(O)CC1CC1
barrier: 78.6 ± 2.1 kcal/mol

reactant: C=CCCC(O)[Si](C)(C)C
product: C[C@@H]1C[C@H]1[C@H](O)[Si](C)(C)C
barrier: 81.5 ± 2.1 kcal/mol

reactant: C=CCCC(O)[Si](C)(C)C
product: C=CCC.C[Si](C)(C)C=O
barrier: 91.2 ± 0.7 kcal/mol

reactant: C=CCCC(O)[Si](C)(C)C
product: C[Si](C)(C)C1(O)CCCC1
barrier: 94.5 ± 0.8 kcal/mol

reactant: C=CCCC(O)[Si](C)(C)C
product: C[Si]1(C)CCCCCC1O
barrier: 99.7 ± 0.7 kcal/mol